Loss of hydrogen cyanide, calculated barrier and reaction energy (electronic energies, gas phase; products apart; closed-shell steps only; from a machine-learned potential)

(barrier, reaction energy; kJ/mol)
CC1=CCCOC1(Cl)C#N | C#N.CC1=C(Cl)OCC=C1 | 271 ± 3 | +106 ± 3
CC(C)C(O)C(=O)CCC#N | C#N.C=CC(=O)C(O)C(C)C | 438 ± 3 | +135 ± 3
C=NCOC1(OC)CC1 | C#N.COC1(OC)CC1 | 308 ± 9 | +19 ± 3
C=NC(C)(Cl)/C=C/C | C#N.CC/C=C(/C)Cl | 200 ± 2 | +16 ± 2